Loss of isocyanic acid, calculated (gas phase, electronic energies; products apart; closed-shell steps only; machine-learned potential, ±0.6 kcal/mol)

(barrier, reaction energy; kcal/mol)
- CC1OC=CN1C(N)=O → CC1NC=CO1.N=C=O: 48.7, 23.0
- CC1OC=CN1C(N)=O → CC1N=CCO1.N=C=O: 66.2, 15.1
- NC(=O)c1cncs1 → N=C=O.c1cscn1: 75.4, 16.8
- N=C(N)CC(N)=O → CC(=N)N.N=C=O: 86.8, 16.9
- N=C(O)C(=O)CCl → N=C=O.O=CCCl: 87.3, 5.8
- C/C(=C/O)CCC(N)=O → CC/C(C)=C\O.N=C=O: 90.9, 21.7